[R]C(=C)C with methylborane: calculated barriers for 5 substituents R (gas phase, electronic energies; relative to separate molecules; lowest routes found; ±2 kJ/mol)

R = oxiranyl: BC.C=C(C)C1CO1 → BCC(C)(C)C1CO1

barrier, reaction energy (kJ/mol)
- oxiranyl  67  -91
- fluoro  72  -107
- difluoromethyl  76  -101
- carbamoyl  82  -90
- propynyl  82  -82